Computed reactions, easiest found (electronic energies, gas phase; products apart; from a machine-learned potential)

Start: C[C@@]1(CN)C[C@H]1Br
* C=CC(C)(Br)CN, barrier 190 ± 2 kJ/mol   ΔE -37 ± 2 kJ/mol
* CC(/C=C/Br)CN, barrier 286 ± 9 kJ/mol   ΔE -23 ± 2 kJ/mol
* C=C(CN)C(C)Br, barrier 296 ± 2 kJ/mol   ΔE -35 ± 2 kJ/mol
* C/C(=C/N)CCBr, barrier 307 ± 9 kJ/mol   ΔE -55 ± 2 kJ/mol
* C[C@]1(Br)C[C@@H]1CN, barrier 345 ± 3 kJ/mol   ΔE +1 ± 2 kJ/mol
* CC1(CCBr)CN1, barrier 346 ± 2 kJ/mol   ΔE +4 ± 2 kJ/mol

Start: CC1=NOC=C=N1
* CC#N.N#CC=O, barrier 16 ± 2 kJ/mol   ΔE -288 ± 2 kJ/mol  (retro-[4+2] cycloaddition)
* C#C/N=C(/C)N=O, barrier 116 ± 9 kJ/mol   ΔE +27 ± 9 kJ/mol  (ring opening)